Lowest calculated barriers found (electronic energies, gas phase; machine-learned potential, ±0.4 kcal/mol)

Reactions of C#C/C(=C\CC)C1CC1
1. C=C=C(/C=C/C)C1CC1; barrier 48.7 kcal/mol   reaction energy -2.7 kcal/mol  ([1,5] hydrogen shift)
2. C#CC(=C\CC)/C=C/C; barrier 83.9 kcal/mol   reaction energy -11.7 kcal/mol